Computed barriers and reaction energies (gas phase, electronic energies; reactants and products apart; closed-shell steps only; from a machine-learned potential)

O=[C:1]=C1[CH2:2][PH:3]1 → O=[C:1]1C(=[CH2:2])[PH:3]1 ([1,3] shift of a group): broken C2–P3; formed C1–P3; barrier 31.1 ± 0.4 kcal/mol   ΔE = 13.4 ± 0.3 kcal/mol

O=[C:1]=[C:2]1C[PH:3]1 → O=[C:1]1[CH:2]2C[P:3]12 (rearrangement): broken P3–H4; formed C1–P3, C2–H4; barrier 40.9 ± 0.4 kcal/mol   ΔE = -5.5 ± 0.4 kcal/mol

O=[C:1]=C1C[PH:2]1 → O=[CH:1]C1=[P:2]C1 ([1,3] hydrogen shift): broken P2–H3; formed C1–H3; barrier 69.9 ± 2.0 kcal/mol   ΔE = 4.3 ± 0.3 kcal/mol

C(=[O:1])=[C:2]1C[PH:3]1 → C1#[C:2]C[PH:3][O:1]1 ([1,3] shift of a group): broken C2–P3; formed O1–P3; barrier 81.7 ± 0.3 kcal/mol   ΔE = 67.3 ± 2.0 kcal/mol


O=C[CH:2](C1CC1)[CH2:1][c:3]1cccs1 → O=C[C:2](C1CC1)=[CH2:1].c1cs[cH:3]c1 (fragmentation): broken C1–C3, C2–H4; formed C3–H4; barrier 68.0 ± 0.8 kcal/mol   ΔE = 20.4 ± 0.8 kcal/mol

O=CC(Cc1cccs1)[CH:1]1[CH2:2][CH2:3]1 → O=CC(Cc1cccs1)[C:1]([CH3:2])=[CH2:3] (rearrangement): broken C1–H4, C2–C3; formed C2–H4; barrier 72.9 ± 2.2 kcal/mol   ΔE = -9.3 ± 0.8 kcal/mol

O=CC(Cc1cccs1)[CH:1]1[CH2:2][CH2:3]1 → O=CC(Cc1cccs1)[CH2:1][CH:3]=[CH2:2] (rearrangement): broken C1–C2, C3–H4; formed C1–H4; barrier 73.0 ± 0.9 kcal/mol   ΔE = -5.0 ± 0.8 kcal/mol

O=C[CH:1](Cc1cccs1)[CH:2]1C[CH2:3]1 → O=C/[C:1](Cc1cccs1)=[CH:2]\C[CH3:3] (rearrangement): broken C1–H4, C2–C3; formed C3–H4; barrier 76.0 ± 2.2 kcal/mol   ΔE = -11.2 ± 0.8 kcal/mol

O=C[CH:1](Cc1cccs1)[CH:2]1C[CH2:3]1 → O=C/[C:1](Cc1cccs1)=[CH:2]/C[CH3:3] (rearrangement): broken C1–H4, C2–C3; formed C3–H4; barrier 78.7 ± 2.2 kcal/mol   ΔE = -13.6 ± 0.8 kcal/mol


NCC[C:1](OO)=[O:2].[N+](=[CH2:3])=[N-:4] → NCC[C:1]1(OO)[O:2][CH2:3]N=[N:4]1 ([3+2] cycloaddition): formed C1–N4, O2–C3; barrier 30.7 ± 0.7 kcal/mol   ΔE = -9.0 ± 0.7 kcal/mol


C[Si:3](C)(C)[CH2:1]C(OO)=[O:2] → C[Si:3](C)(C)[O:2]C(OO)=[CH2:1] ([1,3] shift of a group): broken C1–Si3; formed O2–Si3; barrier 41.2 ± 0.6 kcal/mol   ΔE = 6.2 ± 0.6 kcal/mol

C[Si:4](C)(C)[CH2:1][C:2](=O)[O:3]O → C[Si:4](C)(C)[O:3]O.O=[C:2]=[CH2:1] (loss of ketene): broken C1–Si4, C2–O3; formed O3–Si4; barrier 47.7 ± 0.6 kcal/mol   ΔE = 20.6 ± 0.6 kcal/mol

C[Si](C)(C)[CH2:1]C(OO)=[O:2] → C[Si](C)(C)/[CH:1]=C(/OO)[OH:2] ([1,3] hydrogen shift): broken C1–H3; formed O2–H3; barrier 71.6 ± 0.6 kcal/mol   ΔE = 27.9 ± 0.6 kcal/mol

C[Si:2](C)([CH2:1]C(=O)OO)[CH3:3] → C[Si:2](C)=[CH2:3].O=C(OO)[CH3:1] (fragmentation): broken C1–Si2, C3–H4; formed C1–H4; barrier 90.6 ± 0.7 kcal/mol   ΔE = 55.8 ± 0.6 kcal/mol


CCP(C)[CH:1]=[NH:2].OC(O)[C:4]#C[NH2:3] → CCP(C)[CH:1]([NH2:2])[C:4](=C=[NH:3])C(O)O (addition): broken N3–H5; formed C1–C4, N2–H5; barrier 18.4 ± 0.8 kcal/mol   ΔE = -35.7 ± 0.8 kcal/mol

CP(C=N)[CH2:1]C.NC#[C:2]C(O)O → CP(C=N)[C@@H:1](C)[C@H:2]([C]N)C(O)O (addition): broken C1–H3; formed C1–C2, H3–C2; barrier 49.9 ± 2.2 kcal/mol   ΔE = -11.0 ± 0.9 kcal/mol


C#C[O:3][CH2:4]CO.NC(Cl)[B:1]1O[BH:2]1 → C#C[O:3][B:1](O[BH:2][CH2:4]CO)C(N)Cl (two become one): broken B1–B2, O3–C4; formed B1–O3, B2–C4; barrier 33.6 ± 1.0 kcal/mol   ΔE = -93.4 ± 0.8 kcal/mol